Easiest reactions found, calculated (gas phase, no zero-point energy; ±0.7 kcal/mol)

product, barrier, reaction energy (kcal/mol)

Start: C/C=C/C(C/C=C\O)=N\C
C=N/C(=C\CC)C/C=C\O	39.4	0.6